Calculated reaction path (gas phase, no zero-point energy; from a machine-learned potential, ±0.4 kcal/mol)

CC(=O)CCCC(=O)[O-] → C/C([O-])=C/CCC(=O)O ([1,5] hydrogen shift)

Start (Å)
C 0.20 0.11 1.47
C 1.34 -0.55 0.69
C 0.88 -1.89 0.08
O 0.52 -2.76 0.90
O 0.87 -1.96 -1.18
C -1.04 0.36 0.60
C -0.74 1.35 -0.50
C -0.56 0.81 -1.89
O -0.64 2.54 -0.25
H -0.09 -0.56 2.28
H 0.52 1.06 1.90
H 1.70 0.11 -0.10
H 2.16 -0.75 1.38
H -1.84 0.78 1.21
H -1.37 -0.59 0.17
H -0.20 1.59 -2.55
H -1.53 0.45 -2.24
H 0.10 -0.07 -1.86

Saddle point (Å), 15.1 kcal/mol above the start
C -0.04 0.09 1.40
C 1.38 -0.50 1.32
C 1.42 -1.89 0.70
O 2.17 -2.76 1.15
O 0.64 -2.07 -0.33
C -0.74 0.06 0.05
C -0.44 1.13 -0.85
C -1.34 1.26 -2.07
O 0.52 1.91 -0.73
H -0.62 -0.50 2.12
H 0.03 1.11 1.79
H 1.97 0.16 0.68
H 1.86 -0.55 2.29
H -1.78 -0.25 0.05
H -0.05 -1.09 -0.39
H -0.83 1.84 -2.84
H -2.25 1.80 -1.79
H -1.63 0.29 -2.46

Product (Å), 11.5 kcal/mol from the start
C -0.12 -0.05 1.43
C 1.36 -0.44 1.26
C 1.59 -1.78 0.61
O 2.39 -2.60 1.00
O 0.84 -2.02 -0.47
C -0.86 0.08 0.12
C -0.54 1.14 -0.73
C -1.39 1.32 -1.99
O 0.41 1.95 -0.56
H -0.61 -0.79 2.07
H -0.13 0.90 1.97
H 1.81 0.33 0.62
H 1.89 -0.45 2.22
H -1.80 -0.44 -0.01
H 0.19 -1.26 -0.55
H -0.74 1.28 -2.86
H -1.86 2.30 -1.96
H -2.16 0.55 -2.08

Changing bonds at start, saddle and product (Å; atoms numbered as listed): C6-H15 1.09, 1.41, 1.83; O5-H15 2.95, 1.20, 1.01


O=N[C@@H]1[C@H]2O[C@@H]12 → C1=NO[C@@H]2O[C@H]12 ([1,3] shift of a group)

Start (Å)
O -1.30 -1.27 -1.40
N -1.25 -0.07 -1.32
C -0.64 0.40 -0.06
C 0.84 0.61 -0.01
O 1.23 -0.74 -0.25
C 0.25 -0.45 0.77
H -1.24 1.16 0.42
H 1.52 1.42 0.21
H 0.36 -0.75 1.80

Saddle point (Å), 20.9 kcal/mol above the start
O -0.81 -1.15 -1.50
N -1.30 -0.02 -1.17
C -0.99 0.32 0.09
C 1.19 0.45 0.18
O 1.17 -0.77 -0.26
C 0.14 -0.28 0.79
H -1.46 1.20 0.51
H 1.60 1.37 -0.21
H 0.21 -0.81 1.73

Product (Å), -64.7 kcal/mol from the start
O 0.10 0.31 -1.51
N -1.23 0.28 -1.05
C -1.21 0.13 0.23
C 0.94 0.06 -0.44
O 0.79 -1.19 0.17
C 0.14 -0.04 0.78
H -2.15 0.13 0.76
H 1.95 0.44 -0.58
H 0.44 0.21 1.78

Changing bonds at start, saddle and product (Å; atoms numbered as listed): C3-C4 1.49, 2.19, 2.26; O1-C4 3.17, 3.07, 1.39